Calculated reaction path (gas phase, no zero-point energy; machine-learned potential, ±0.02 eV)

FC#CC12[CH-][S+]1O2 → O=C(C#CF)C=S

Reactant (Å):
F -1.9 -1.1 -2.8
C -1.2 -0.7 -1.7
C -0.6 -0.4 -0.8
C 0.1 0.0 0.4
C 1.2 0.8 0.7
S 0.9 0.4 2.4
O -0.4 -0.4 1.7
H 1.9 1.3 0.2

Transition state (Å), 1.09 eV above it:
F -2.1 -1.6 -2.3
C -1.4 -1.0 -1.4
C -0.7 -0.4 -0.6
C 0.0 0.2 0.4
C 1.4 0.6 0.4
S 1.6 0.9 2.1
O -0.5 0.6 1.6
H 2.1 0.7 -0.4

Product (Å), at -0.87 eV:
F -1.5 -1.5 -2.6
C -1.1 -0.9 -1.5
C -0.8 -0.4 -0.5
C -0.3 0.3 0.7
C 1.2 0.5 0.7
S 2.0 0.9 2.0
O -1.0 0.6 1.6
H 1.7 0.4 -0.3

Changing bonds at start, saddle and product (Å; atoms numbered as listed): C4–S6 2.21, 2.36, 2.74; S6–O7 1.70, 2.15, 3.08


C[SiH](C)C(=O)CN → C[SiH](C)NCC=O

Reactant (Å):
C -1.3 -0.1 2.2
Si -0.1 -0.3 0.8
C 1.5 0.6 1.1
C -0.9 0.3 -0.7
O -1.8 1.2 -0.7
C -0.6 -0.3 -2.1
N 0.9 -0.5 -2.1
H -1.5 1.0 2.3
H -2.2 -0.6 2.1
H -0.8 -0.4 3.2
H 0.2 -1.8 0.7
H 2.0 0.3 2.1
H 1.3 1.7 1.2
H 2.2 0.4 0.3
H -1.1 -1.2 -2.2
H -1.0 0.4 -2.9
H 1.4 0.4 -2.4
H 1.1 -1.2 -2.8

Transition state (Å), 2.14 eV above it:
C -1.1 -0.7 1.4
Si 0.5 -0.7 0.5
C 1.9 0.3 1.2
C -1.0 1.7 -0.8
O -2.0 2.3 -0.8
C -1.1 0.3 -1.6
N 0.3 -0.2 -1.3
H -1.4 0.3 1.5
H -1.8 -1.3 0.9
H -0.9 -1.1 2.4
H 1.0 -2.1 0.3
H 2.2 -0.1 2.1
H 1.6 1.3 1.3
H 2.8 0.3 0.5
H -1.8 -0.5 -1.3
H -1.1 0.5 -2.7
H 0.9 0.6 -1.4
H 0.6 -1.0 -2.0

Product (Å), at -0.66 eV:
C -0.8 -0.4 1.8
Si 0.4 -0.9 0.5
C 2.2 -0.7 1.0
C -1.4 1.7 -1.8
O -2.0 2.2 -2.7
C -1.0 0.3 -1.6
N 0.2 0.2 -0.9
H -0.6 0.6 2.2
H -1.8 -0.4 1.4
H -0.7 -1.1 2.7
H 0.2 -2.3 0.2
H 2.4 -1.3 1.9
H 2.4 0.4 1.3
H 2.9 -0.9 0.2
H -1.8 -0.2 -1.1
H -1.0 -0.2 -2.6
H -1.2 2.4 -0.9
H 1.0 0.4 -1.4

Changing bonds at start, saddle and product (Å; atoms numbered as listed): Si2–C4 1.93, 3.07, 3.91; N7–H17 1.01, 1.03, 2.62; Si2–N7 3.12, 1.86, 1.72; C4–H17 2.82, 2.24, 1.11


OC/C=C1/C=CC=[O+]1 → [OH+]=CCc1ccco1 ([1,2] hydrogen shift)

Reactant (Å):
C 1.7 1.3 0.7
O 2.0 1.1 -0.7
C 0.4 0.6 1.0
C -0.4 -0.2 0.2
C -1.6 -0.9 0.6
C -2.0 -1.5 -0.5
C -1.1 -1.2 -1.5
O -0.1 -0.5 -1.1
H 2.4 0.9 1.3
H 1.5 2.3 0.9
H 2.8 1.6 -0.9
H 0.1 0.7 2.1
H -2.0 -0.9 1.6
H -2.9 -2.2 -0.7
H -1.0 -1.5 -2.6

Transition state (Å), 0.80 eV above it:
C 2.0 0.8 0.8
O 2.5 0.8 -0.4
C 0.7 0.3 1.2
C -0.3 -0.2 0.3
C -1.6 -0.6 0.5
C -2.1 -1.0 -0.7
C -1.1 -0.8 -1.6
O -0.0 -0.3 -1.0
H 2.7 1.0 1.5
H 1.1 1.7 1.0
H 1.9 0.4 -1.1
H 0.5 0.3 2.2
H -2.1 -0.6 1.5
H -3.1 -1.4 -0.9
H -1.0 -1.0 -2.7

Product (Å), at 0.02 eV:
C 2.1 0.5 0.8
O 2.4 0.1 -0.3
C 0.7 0.7 1.2
C -0.3 0.1 0.3
C -1.5 -0.5 0.5
C -2.0 -0.9 -0.8
C -1.0 -0.6 -1.7
O -0.0 0.0 -1.0
H 2.9 0.8 1.4
H 0.5 1.8 1.2
H 1.6 -0.1 -0.9
H 0.6 0.4 2.2
H -2.1 -0.6 1.4
H -2.9 -1.4 -1.0
H -0.9 -0.7 -2.8

Bond lengths, start to saddle to product (Å; atoms in order): C1–H10 1.10, 1.29, 2.03; C3–H10 2.07, 1.42, 1.10